Loss of methylamine, calculated barrier and reaction energy (gas phase, no zero-point energy; products apart; closed-shell steps only; machine-learned potential)

barrier, reaction energy in kcal/mol
- NCC1(S)CN=CS1 → CN.S=C1CN=CS1: 73 ± 2, 16 ± 1
- C=C=CC(O)(/C=C/C)NC → C=C=CC(=O)/C=C/C.CN: 38 ± 1, 5 ± 1
- C=NC(C)(CCl)NC → C=NC(=C)CCl.CN: 73 ± 1, 22 ± 1
- CCC(C)(C)NC → C=C(C)CC.CN: 73 ± 1, 18 ± 1
- C=C(O)CSCN → C=C(O)C=S.CN: 58 ± 1, 18 ± 1
- CCC(C)(C)NC → CC=C(C)C.CN: 73 ± 1, 17 ± 1
- CCC(C)(Br)COCN → CCC(C)(Br)C=O.CN: 67 ± 1, 10 ± 1
- C/C=C(/S)C(O)NC → C/C=C(/S)C=O.CN: 36 ± 1, 12 ± 1